Easiest reactions found, calculated (gas phase, no zero-point energy; reactants and products apart; closed-shell steps only; machine-learned potential)

**CC1=C2CN2O1.O=C(CP)CCl**
1. C=C1ON2C[C@@]12[C@](O)(CP)CCl; activation energy -11 ± 4 kJ/mol, energy change -222 ± 4 kJ/mol
2. C[C@@]1(O/C(=C\P)CCl)ON2C[C@H]21; activation energy 42 ± 4 kJ/mol, energy change -205 ± 4 kJ/mol

**C=CC(Cl)PO.C=CCCBr**
1. OP/C(Cl)=C/CCCCCBr; activation energy 142 ± 3 kJ/mol, energy change -109 ± 3 kJ/mol
2. C[C@@H](C/C=C/CBr)[C@@H](Cl)PO; activation energy 147 ± 3 kJ/mol, energy change -110 ± 3 kJ/mol
3. OPC(Cl)CCC/C=C/CBr; activation energy 148 ± 3 kJ/mol, energy change -110 ± 3 kJ/mol
4. CC(C/C=C(\Cl)PO)CCBr; activation energy 159 ± 3 kJ/mol, energy change -115 ± 3 kJ/mol
5. C=C[C@@H](Cl)PO[C@@H](C)CCBr; activation energy 193 ± 3 kJ/mol, energy change -74 ± 3 kJ/mol
6. C=C[C@@H](Cl)PO[C@H](C)CCBr; activation energy 206 ± 3 kJ/mol, energy change -67 ± 3 kJ/mol
7. C[C@@H]1C[C@H](CCBr)P(O)[C@@H]1Cl; activation energy 241 ± 9 kJ/mol, energy change -214 ± 3 kJ/mol

**CC1=C(Br)OCCN1**
1. C=C.CC(=N)C(=O)Br; activation energy 196 ± 2 kJ/mol, energy change +38 ± 2 kJ/mol
2. C=COC(Br)C(C)=N; activation energy 334 ± 2 kJ/mol, energy change +33 ± 2 kJ/mol
3. C/C(Br)=C1\NCCO1; activation energy 409 ± 2 kJ/mol, energy change -3 ± 2 kJ/mol
4. C=N/C(C)=C(/Br)OC; activation energy 451 ± 2 kJ/mol, energy change +84 ± 2 kJ/mol

**CC1(F)CCC1=N**
1. CC1=CCC1=N.F; activation energy 268 ± 2 kJ/mol, energy change +62 ± 2 kJ/mol
2. CC1(F)CC[C]N1; activation energy 337 ± 9 kJ/mol, energy change +53 ± 2 kJ/mol
3. CC1(F)CC=C1N; activation energy 344 ± 2 kJ/mol, energy change +13 ± 2 kJ/mol
4. CC(F)CCC#N; activation energy 349 ± 2 kJ/mol, energy change -92 ± 2 kJ/mol
5. CCC(C)(F)C#N; activation energy 352 ± 2 kJ/mol, energy change -78 ± 2 kJ/mol
6. CC1(F)C=NCC1; activation energy 375 ± 9 kJ/mol, energy change -62 ± 2 kJ/mol

**CC[C@@H]1O[C@@H](CO)O[C@@H]1N**
1. CC[C@@H](C=N)O[C@H](O)CO; activation energy 245 ± 3 kJ/mol, energy change +38 ± 3 kJ/mol
2. C/C=C/[C@@H](N)O[C@@H](O)CO; activation energy 296 ± 3 kJ/mol, energy change +39 ± 3 kJ/mol
3. CC[C@@H]1O[C@@H](O)CO[C@@H]1N; activation energy 347 ± 3 kJ/mol, energy change +5 ± 3 kJ/mol
4. C=C1O[C@@H](CC)[C@@H](N)O1.O; activation energy 354 ± 3 kJ/mol, energy change +29 ± 3 kJ/mol
5. CCC(OCCO)C(N)=O; activation energy 366 ± 3 kJ/mol, energy change -47 ± 3 kJ/mol

**CNN1CC1OC(N)=O**
1. CNN(CC=O)C(N)=O; activation energy 185 ± 3 kJ/mol, energy change -90 ± 3 kJ/mol
2. CNN1CC1O.N=C=O; activation energy 240 ± 3 kJ/mol, energy change +93 ± 3 kJ/mol
3. C[NH2+]N1C[C-]1OC(N)=O; activation energy 265 ± 3 kJ/mol, energy change +248 ± 3 kJ/mol

**C[Si@@H]1CO[C@@H](F)N(CO)O1**
1. C=O.C[Si@@H]1CO[C@@H](F)NO1; activation energy 200 ± 3 kJ/mol, energy change +86 ± 3 kJ/mol
2. C[Si@@H](O)CO[C@@H](F)/N=C/O; activation energy 257 ± 3 kJ/mol, energy change -192 ± 3 kJ/mol
3. C[SiH](O)CO/C(F)=N/CO; activation energy 314 ± 9 kJ/mol, energy change -158 ± 3 kJ/mol

**C=C1CNC(=C)C(=O)C1**
1. C=C1CCC(=N)C(=O)C1; activation energy 193 ± 3 kJ/mol, energy change -39 ± 3 kJ/mol
2. C=C1CN=C(C)C(=O)C1; activation energy 260 ± 3 kJ/mol, energy change -30 ± 3 kJ/mol
3. C=C1C=C(O)C(=C)NC1; activation energy 281 ± 3 kJ/mol, energy change +9 ± 3 kJ/mol
4. C=C1C(=O)CC2(C)CN12; activation energy 308 ± 3 kJ/mol, energy change +35 ± 3 kJ/mol
5. C=C1C=C([O-])C(C)=[NH+]C1; activation energy 313 ± 3 kJ/mol, energy change +59 ± 3 kJ/mol
6. C=C=NCC(=C)CC=O; activation energy 410 ± 9 kJ/mol, energy change +116 ± 3 kJ/mol